Loss of dimethylamine: 4 computed examples (gas phase, electronic energies; closed-shell steps only; from a machine-learned potential, ±0.7 kcal/mol)

(barrier; kcal/mol)
C=C(C)CC(C)(C)N(C)C>>C=C(C)C=C(C)C.CNC  63.9
C=C(C)CC(O)(F)CNC>>C=C(C)CC(=O)F.CNC  90.9
C=C(C)CC(C)(C)N(C)C>>C=C(C)CC(=C)C.CNC  69.4
CCC(C)(N)CNC>>CCC(C)=N.CNC  100.7